Calculated relative energies of isomers, kJ/mol (gas phase, no zero-point energy; best shapes found)

N=C(N)/C=C(/O)C(F)CO  0
NC(N)=C/C(O)=C(/F)CO  27 ± 3
NC(N)C1OCC(F)=C1O  60 ± 3

C[C@H]1C(=O)[C@](C)(N)C=C1Br  0
C[C@H]1C(=O)[C@]2(C)N[C@@H]2[C@H]1Br  38 ± 3
C=C(Br)C(C)C(=O)C(C)=N  61 ± 3
C=C/C(Br)=C\C(C)(N)C=O  108 ± 3
CC1=C([O-])C(C)([NH3+])C=C1Br  120 ± 3

C=C(CS)/N=C/C  0
CC(C)/N=C1/CS1  12 ± 2
CC1CC(CS)=N1  17 ± 2
CC1C/C(=C\S)N1  28 ± 2

C=C1OC(=C)[C@]2([SiH3])[SiH2][C@H]12  0
C=C1[O+]=C(C)[C@H]2[SiH-][C@@]12[SiH3]  23 ± 3
[SiH3]C1=C2CCC(=C[SiH2]1)O2  33 ± 3
C=C1OC(=C)C([SiH3])C1=[SiH2]  55 ± 3
C=C=C[SiH2]C1([SiH3])CC1=O  74 ± 3
C=C=C([SiH3])[SiH2]C1CC1=O  76 ± 3
C#C[C@]1([SiH3])[SiH2][C@@H]1C(=C)O  118 ± 3
C#C[C@H]1[SiH2][C@@]1([SiH3])C(=C)O  122 ± 3

CC1=CCO[C@]1(C)C[C@H](C)F  0
C/C(CC=O)=C(\C)CC(C)F  15 ± 3
C=C1CCO[C@]1(C)C[C@H](C)F  16 ± 3
CC(/C=C/O)=C(\C)CC(C)F  36 ± 3
C=C1C[C@H](O)[C@@]1(C)C[C@H](C)F  60 ± 3
C/C(=C/[C@H](C)F)[C@]1(C)C[C@@H]1O  88 ± 3

C=CC(C)(F)F  0
C/C(F)=C\CF  37 ± 2
CC(F)/C=C/F  41 ± 2
C[C@]1(F)C[C@@H]1F  81 ± 2

C=C1C[C@@H](C)[C@H](F)[C@H]1C  0
C=C1C[C@H](C)[C@H](F)[C@H]1C  1 ± 3
C#C[C@H](C)[C@@H](F)C(C)C  122 ± 3
C=C1C[C@@H]1[C@@H](F)C(C)C  141 ± 3

Cc1ccc(C2=C([O-])C=CC(=O)C2F)cc1  0
Cc1ccc(C2=CC([O-])(F)C=CC2=O)cc1  13 ± 5
Cc1ccc(C2=CC(=O)C(F)C=C2[O-])cc1  25 ± 5

COC#COCC(C)C=O  0
COC#CO/C=C(/C)CO  42 ± 2
C=C(CO)COC#COC  52 ± 2
COC#COCC1(C)CO1  80 ± 2
CO/C=[C-]/[O+]=C/C1(C)CO1  196 ± 2
C=[O+]/[C-]=C/OCC1(C)CO1  207 ± 2

C[C@H]1C[C@@]1(N)C=N  0
CCCC1=NC1N  47 ± 2
C[C@H]1C[C@]12N[C@H]2N  97 ± 2
CC1=C(C(N)N)C1  115 ± 2
CC1C=C1C(N)N  129 ± 2